Computed reactions, easiest found (electronic energies, gas phase; products apart; from a machine-learned potential)

reactant: BN(OCC)C1CN=C1C
product: BN(/C=C(\C)N=C)OCC
barrier: 126 ± 3 kJ/mol
reaction energy: -6 ± 3 kJ/mol

reactant: BN(OCC)C1CN=C1C
product: CCON1BN2C[C@@H]1[C@@H]2C
barrier: 201 ± 3 kJ/mol
reaction energy: +22 ± 3 kJ/mol

reactant: BN(OCC)C1CN=C1C
product: BN(C=C)OCC.CC#N
barrier: 242 ± 9 kJ/mol
reaction energy: -23 ± 3 kJ/mol

reactant: BN(OCC)C1CN=C1C
product: B/N=C1\CN=C1C.CCO
barrier: 270 ± 3 kJ/mol
reaction energy: -65 ± 3 kJ/mol